Loss of ethylene, calculated (gas phase, electronic energies; products apart; closed-shell steps only; machine-learned potential)

(reaction energy; eV)
- CCNSC(CC)OCC → C=C.CCOC(CC)SN: 0.91 ± 0.03
- CCC(O)/C=C\C(=O)O → C=C.O=C(O)C/C=C/O: 1.17 ± 0.02
- C=NCC(CC)CCC → C=C.C=NCC(C)CC: 1.07 ± 0.03
- C=C(C)C(CC)P(C)CC → C=C.CCP(C)C=C(C)C: 0.97 ± 0.03
- CCC(C)=C=C(O)PC → C=C.CC#CC(O)PC: 1.38 ± 0.03
- C=CC(O)C=C(C)C → C=C.CC(C)=CC=O: 0.47 ± 0.01
- CCN1C=C[C@H](O)[C@@]1(C)SC → C=C.CS[C@@]1(C)NC=C[C@@H]1O: 0.92 ± 0.03
- C/C=N/C(CC)CO → C=C.CC/N=C/CO: 1.23 ± 0.02
- CCC=C=C(CC)C(O)O → C=C.CCCC#CC(O)O: 1.36 ± 0.02
- CCOC(C)CBr → C=C.CC(O)CBr: 0.71 ± 0.02
- C=N[C@](S)(OCC)[C@]1(N)CO1 → C=C.C=N[C@@](O)(S)[C@]1(N)CO1: 0.63 ± 0.03
- CCC(=O)O[SiH](C)C → C=C.C[SiH](C)OC=O: 1.43 ± 0.02